Easiest reactions found, calculated (electronic energies, gas phase; reactants and products apart)

{
  "reactant": "CCC1(C(P)=S)OCO1",
  "reactions_ev": [
    {
      "product": "C=O.CCC(=O)C(P)=S",
      "reaction_energy": -0.1,
      "barrier": 1.53,
      "error": 0.03,
      "type": "retro-[2+2] cycloaddition"
    },
    {
      "product": "CCC1(C(=P)S)OCO1",
      "reaction_energy": -0.07,
      "barrier": 1.6,
      "error": 0.03,
      "type": "[1,3] hydrogen shift"
    }
  ]
}
{
  "reactant": "CO/C(=C\\O)C(N)OC",
  "reactions_ev": [
    {
      "product": "C=O.CO/C(=C/N)CO",
      "reaction_energy": 0.71,
      "barrier": 2.13,
      "error": 0.03,
      "type": "loss of formaldehyde"
    },
    {
      "product": "CO[C@H](C=O)[C@H](N)OC",
      "reaction_energy": -0.17,
      "barrier": 3.14,
      "error": 0.03
    },
    {
      "product": "CO[C@]1([C@@H](C)O)O[C@H]1N",
      "reaction_energy": -0.22,
      "barrier": 3.43,
      "error": 0.03
    }
  ]
}
{
  "reactant": "O=C(/C=C(/[O-])O)CCF",
  "reactions_ev": [
    {
      "product": "O=C([O-])CC(=O)CCF",
      "reaction_energy": 0.27,
      "barrier": 2.23,
      "error": 0.03,
      "type": "[1,3] hydrogen shift"
    },
    {
      "product": "[O-]/C(O)=C/C(O)=C/CF",
      "reaction_energy": 1.15,
      "barrier": 2.8,
      "error": 0.03,
      "type": "[1,3] hydrogen shift"
    },
    {
      "product": "[CH-]=C(CCF)OC(=O)O",
      "reaction_energy": 3.17,
      "barrier": 3.53,
      "error": 0.03,
      "type": "[1,3] shift of a group"
    }
  ]
}
{
  "reactant": "CC(=O)[C@H]1[C@@H]2CO[C@H]1N2",
  "reactions_ev": [
    {
      "product": "C/C(O)=C/C1N=CCO1",
      "reaction_energy": -0.7,
      "barrier": 1.27,
      "error": 0.03
    },
    {
      "product": "CC(=O)[C@@H]1C=N[C@H]1CO",
      "reaction_energy": -0.13,
      "barrier": 2.32,
      "error": 0.03
    },
    {
      "product": "C=C(O)[C@H]1[C@@H]2CO[C@H]1N2",
      "reaction_energy": 0.28,
      "barrier": 2.97,
      "error": 0.03,
      "type": "[1,3] hydrogen shift"
    },
    {
      "product": "C/C(O)=C1/[C@@H]2CO[C@H]1N2",
      "reaction_energy": 0.73,
      "barrier": 3.06,
      "error": 0.03,
      "type": "[1,3] hydrogen shift"
    }
  ]
}
{
  "reactant": "COC1(/C=C/Br)CO1",
  "reactions_ev": [
    {
      "product": "CO/C(C=O)=C/CBr",
      "reaction_energy": -0.93,
      "barrier": 2.03,
      "error": 0.03
    },
    {
      "product": "COC(C=O)/C=C/Br",
      "reaction_energy": -0.58,
      "barrier": 2.39,
      "error": 0.09
    },
    {
      "product": "BrC/C=C1\\CO1.C=O",
      "reaction_energy": 0.94,
      "barrier": 2.62,
      "error": 0.03,
      "type": "loss of formaldehyde"
    }
  ]
}
{
  "reactant": "C=C1C=C=NC(O)(Cl)O1",
  "reactions_ev": [
    {
      "product": "C=C(CC#N)OC(=O)Cl",
      "reaction_energy": -2.44,
      "barrier": 0.64,
      "error": 0.03
    },
    {
      "product": "C=C1C=C=NC(=O)O1.Cl",
      "reaction_energy": 0.4,
      "barrier": 1.1,
      "error": 0.03,
      "type": "loss of hydrogen chloride"
    },
    {
      "product": "C=C(O)C=C=NC(=O)Cl",
      "reaction_energy": -1.42,
      "barrier": 1.43,
      "error": 0.03
    }
  ]
}
{
  "reactant": "CC[C@]1(Br)[C@@H](N)[C@@H](F)[C@@]1(C)S",
  "reactions_ev": [
    {
      "product": "Br.C/C=C1\\[C@@H](N)[C@@H](F)[C@@]1(C)S",
      "reaction_energy": 0.87,
      "barrier": 2.11,
      "error": 0.04,
      "type": "loss of hydrogen bromide"
    },
    {
      "product": "CC[C@H](Br)[C@@H](N)[C@@H](F)C(C)=S",
      "reaction_energy": -0.21,
      "barrier": 2.91,
      "error": 0.03
    },
    {
      "product": "CC[C@@](Br)(C(C)=S)[C@@H](N)CF",
      "reaction_energy": 0.04,
      "barrier": 3.15,
      "error": 0.03
    }
  ]
}
{
  "reactant": "O[C@H]1NOC(F)=N[C@@H]1Br",
  "reactions_ev": [
    {
      "product": "N=CO.O=C(F)/N=C\\Br",
      "reaction_energy": -1.19,
      "barrier": 1.1,
      "error": 0.03,
      "type": "retro-[4+2] cycloaddition"
    },
    {
      "product": "N=CO.O=C(F)/N=C/Br",
      "reaction_energy": -1.1,
      "barrier": 1.32,
      "error": 0.03,
      "type": "retro-[4+2] cycloaddition"
    },
    {
      "product": "O[C@@H]1C=N[C@@](F)(Br)ON1",
      "reaction_energy": 0.4,
      "barrier": 2.04,
      "error": 0.03,
      "type": "[1,3] shift of a group"
    },
    {
      "product": "O=C(F)/N=C\\C(O)NBr",
      "reaction_energy": -0.68,
      "barrier": 2.06,
      "error": 0.03
    },
    {
      "product": "NO/C(F)=N\\C(Br)C=O",
      "reaction_energy": 0.72,
      "barrier": 2.12,
      "error": 0.03
    },
    {
      "product": "[O-][C@H]1NOC(F)=[NH+][C@@H]1Br",
      "reaction_energy": 1.67,
      "barrier": 2.34,
      "error": 0.03,
      "type": "[1,4] hydrogen shift"
    },
    {
      "product": "FC1=NC(Br)C=NO1.O",
      "reaction_energy": 0.28,
      "barrier": 2.45,
      "error": 0.03,
      "type": "loss of water"
    }
  ]
}
{
  "reactant": "C#CCCC1=NOC1",
  "reactions_ev": [
    {
      "product": "C#CCCC#N.C=O",
      "reaction_energy": -1.45,
      "barrier": 1.7,
      "error": 0.09,
      "type": "retro-[2+2] cycloaddition"
    }
  ]
}
{
  "reactant": "CO[C@]1(Cl)CCO[C@@H](Cl)N1",
  "reactions_ev": [
    {
      "product": "COC1(Cl)CCOC=N1.Cl",
      "reaction_energy": 0.3,
      "barrier": 0.85,
      "error": 0.03,
      "type": "loss of hydrogen chloride"
    },
    {
      "product": "COC1=CCOC(Cl)N1.Cl",
      "reaction_energy": 0.71,
      "barrier": 0.9,
      "error": 0.03,
      "type": "loss of hydrogen chloride"
    },
    {
      "product": "COC1=NC(Cl)OCC1.Cl",
      "reaction_energy": 0.18,
      "barrier": 0.91,
      "error": 0.03,
      "type": "loss of hydrogen chloride"
    },
    {
      "product": "COC(Cl)(CCO)/N=C/Cl",
      "reaction_energy": 0.59,
      "barrier": 3.17,
      "error": 0.03
    },
    {
      "product": "C=C[C@](Cl)(N[C@@H](O)Cl)OC",
      "reaction_energy": 0.67,
      "barrier": 3.51,
      "error": 0.03
    }
  ]
}
{
  "reactant": "CC1=C(C#[S+])C(C)[BH2-]O1",
  "reactions_ev": [
    {
      "product": "CC1=C(C=S)C(C)BO1",
      "reaction_energy": -1.43,
      "barrier": 2.33,
      "error": 0.03,
      "type": "[1,4] hydrogen shift"
    }
  ]
}
{
  "reactant": "C/C=C/C#CCl.N/C=C\\ON",
  "reactions_ev": [
    {
      "product": "C[C@H]1C=C=C(Cl)[C@H](N)[C@@H]1ON",
      "reaction_energy": -0.85,
      "barrier": 1.46,
      "error": 0.03,
      "type": "[4+2] cycloaddition"
    },
    {
      "product": "C/C=C/C(=C\\Cl)C(C=N)ON",
      "reaction_energy": -1.97,
      "barrier": 1.5,
      "error": 0.03,
      "type": "addition"
    }
  ]
}